Computed barriers for different R in [R]CC(=O)C=C with methyl vinyl ether ([4+2] cycloaddition) (electronic energies, gas phase; relative to separate molecules; lowest routes found; ±0.7 kcal/mol)

R = 2-furyl: C=CC(=O)Cc1ccco1.C=COC → COC1CC=C(Cc2ccco2)OC1

barrier, kcal/mol
C=CC(=O)CBr.C=COC → COC1CC=C(CBr)OC1: 29.1
C=CC(=O)CS.C=COC → COC1CC=C(CS)OC1: 29.1
C=CC(=O)Cc1ccco1.C=COC → COC1CC=C(Cc2ccco2)OC1: 30.8
C=CC(=O)CC(F)F.C=COC → COC1CC=C(CC(F)F)OC1: 32.5
C=CC(=O)CCO.C=COC → COC1CC=C(CCO)OC1: 33.6